Computed reactions, easiest found (gas phase, electronic energies; reactants and products apart; closed-shell steps only; from a machine-learned potential)

product, barrier, reaction energy (kcal/mol)

CP1C(=O)C1S.NC(=S)C(=O)S
CP1[C@H](S)[C@@]1(O)OC(=S)C(N)=S	13.1 ± 0.8	-12.3 ± 0.8

OCCPCO
C=PCCO.O	54.2 ± 0.4	9.0 ± 0.4
C=O.OCCP	55.1 ± 0.4	19.5 ± 0.4
C=C.OCPO	63.1 ± 0.4	9.1 ± 0.4
C=CPCO.O	66.4 ± 0.4	11.9 ± 0.4
C1CPCO1.O	67.8 ± 0.4	-0.2 ± 0.4
C=[PH](O)CCO	71.0 ± 0.5	-2.0 ± 0.4
C=O.CPCO	92.5 ± 0.4	17.5 ± 0.4
O.OCP1CC1	96.5 ± 0.5	8.4 ± 0.4

COC(=O)PCC1CCC1
CO/C(O)=P\CC1CCC1	56.6 ± 0.7	23.7 ± 0.7
COPCC1CCC1.[C-]#[O+]	58.7 ± 0.7	9.6 ± 0.7
CO.O=C=PCC1CCC1	60.7 ± 0.7	27.4 ± 0.7
C=C.C=CCPC(=O)OC	67.5 ± 2.1	23.8 ± 0.7
COC1OP1CC1CCC1	83.7 ± 2.1	24.0 ± 0.7